[1,2] hydrogen shift, calculated (electronic energies, gas phase; closed-shell steps only; ±0.6 kcal/mol)

barrier in kcal/mol
FC1=[S+][C-]=CC1Cl>>FC1=C(Cl)C[C]S1  16.1
C/C(=N\O)C(=O)C(C)C>>C/C([NH+]=O)=C(\[O-])C(C)C  56.1
C=CCC#CSC>>C=C/C=C\[C]SC  62.5
CC(C)/C(=C/N)NC#CN=O>>CC(C)C(=C/N)/N=C\C#[N+][O-]  51.2
CC1=C(N)CON=C1>>CC1=C(N)CON[C]1  71.3
CN1C(=N)CC=C1F>>C[N+]1=C(F)CC=C1[NH-]  60.1
CC1=C(NC(=O)CS)NN1>>CC1=[NH+][N-]C1NC(=O)CS  48.1
CSC1=COCS1>>CSC1[C]OCS1  64.9
C=NC(F)(CN)[SiH](CN)CN>>[CH]NC(F)(CN)[SiH](CN)CN  86.6
C=COC1N=NC(=C)C1=O>>C=COC1=C([O-])C(=C)N=[NH+]1  55.3